Easiest reactions found, calculated (gas phase, electronic energies; products apart; closed-shell steps only)

CS(=O)(=O)/C=C/C=[OH+]
* CS(=O)(=[OH+])/C=C/C=O, barrier 97 ± 2 kJ/mol, reaction energy -17 ± 2 kJ/mol  ([1,6] hydrogen shift)
* CS(=O)(O)=CC=C=[OH+], barrier 300 ± 2 kJ/mol, reaction energy 166 ± 2 kJ/mol  ([1,5] hydrogen shift)

C[C@@H]1[C@H]2N=C(CO)[C@@H]12
* CC1C=NC(CO)=C1, barrier 126 ± 9 kJ/mol, reaction energy -173 ± 2 kJ/mol  (ring opening)
* CC1C#[N+][C-](CO)C1, barrier 199 ± 2 kJ/mol, reaction energy 86 ± 9 kJ/mol
* CC1C=N/C(=C\O)C1, barrier 259 ± 2 kJ/mol, reaction energy -194 ± 2 kJ/mol
* C/C=C1\C=NC1CO, barrier 274 ± 9 kJ/mol, reaction energy -63 ± 2 kJ/mol
* C=CC1CC(CO)=N1, barrier 310 ± 2 kJ/mol, reaction energy -68 ± 2 kJ/mol
* C[C@@H]1[C@H]2N/C(=C/O)[C@@H]12, barrier 315 ± 2 kJ/mol, reaction energy -1 ± 2 kJ/mol  ([1,3] hydrogen shift)

CC(=O)CPCC(C)=O
* CC1=CPCC(C)(O)O1, barrier 137 ± 3 kJ/mol, reaction energy 5 ± 3 kJ/mol
* C=C(C)OPCC(C)=O, barrier 216 ± 3 kJ/mol, reaction energy 32 ± 3 kJ/mol  ([1,3] shift of a group)
* CC(=O)CP1CC1(C)O, barrier 228 ± 3 kJ/mol, reaction energy 63 ± 3 kJ/mol
* C=PCC(C)=O.CC=O, barrier 299 ± 3 kJ/mol, reaction energy 127 ± 3 kJ/mol  (loss of acetaldehyde)
* C=C(O)CPCC(C)=O, barrier 302 ± 3 kJ/mol, reaction energy 32 ± 3 kJ/mol  ([1,3] hydrogen shift)

N#CPCC1CC1
* C=C1CC1.N=C=P, barrier 298 ± 2 kJ/mol, reaction energy 233 ± 2 kJ/mol
* C1#P(CC2CC2)N1, barrier 315 ± 2 kJ/mol, reaction energy 228 ± 2 kJ/mol
* C1CC2CPC2=N1, barrier 316 ± 9 kJ/mol, reaction energy 24 ± 2 kJ/mol
* P=CC1CC1.[C-]#[NH+], barrier 396 ± 2 kJ/mol, reaction energy 196 ± 2 kJ/mol
* N=C1PC[C@@H]2C[C@H]12, barrier 412 ± 2 kJ/mol, reaction energy -3 ± 2 kJ/mol

CCC/C(=C/NC)C(C)CC
* C/C=C(\C=N\C)CCC.CC, barrier 288 ± 3 kJ/mol, reaction energy 55 ± 3 kJ/mol  (loss of ethane)

C/C=C\C(F)/C(C)=N/C
* C=C[C@@H]1[C@H](F)[C@]1(C)NC, barrier 170 ± 3 kJ/mol, reaction energy 76 ± 3 kJ/mol
* C[C@@H]1C=C[C@](C)(F)N1C, barrier 173 ± 3 kJ/mol, reaction energy -68 ± 3 kJ/mol
* C=C1[C@@H](F)C[C@H](C)N1C, barrier 294 ± 9 kJ/mol, reaction energy -59 ± 3 kJ/mol
* C=C/C=C\C(C)=N\C.F, barrier 298 ± 3 kJ/mol, reaction energy 43 ± 3 kJ/mol  (loss of hydrogen fluoride)

CCPC
* C=C.CP, barrier 303 ± 1 kJ/mol, reaction energy 121 ± 1 kJ/mol  (loss of ethylene)
* C.C=PC, barrier 373 ± 8 kJ/mol, reaction energy 87 ± 1 kJ/mol  (loss of methane)
* C.C1CP1, barrier 385 ± 8 kJ/mol, reaction energy 87 ± 1 kJ/mol  (loss of methane)
* CP(C)C, barrier 421 ± 8 kJ/mol, reaction energy -31 ± 1 kJ/mol

C=CCCPC1CC1
* C=CC.C=PC1CC1, barrier 193 ± 2 kJ/mol, reaction energy 92 ± 2 kJ/mol  (loss of propene)
* CC1CCP1C1CC1, barrier 207 ± 9 kJ/mol, reaction energy -33 ± 2 kJ/mol
* C=CCCPCC=C, barrier 283 ± 9 kJ/mol, reaction energy -24 ± 2 kJ/mol
* C=CCC/P=C/CC, barrier 288 ± 9 kJ/mol, reaction energy -29 ± 2 kJ/mol
* C1CCP(C2CC2)C1, barrier 336 ± 3 kJ/mol, reaction energy -98 ± 2 kJ/mol